Calculated relative energies of isomers, kJ/mol (electronic energies, gas phase; best shapes found; ±2 kJ/mol)

CC(C)(C)c1ccccc1O  0
CC1(C)C[C@@H]2C=C[C@H]1C(=O)C2  39
CC(C)(C)C1=CC=CCC1=O  70
CC(C)(C)C1C=CC=CC1=O  76
CC(C)(C)C1C=CC=C=C1O  289

---

CS(=O)c1ccccc1O  0
CS(=O)C1C=CC=CC1=O  100
[CH2-][S+](O)C1C=CC=CC1=O  226
C[S+]1[CH-]C=CC(C=C=O)O1  320

---

CC(=N/CN)/C(C)=N/S  0
CN/N=C(C)/C(C)=N/S  42
C/C(=[NH+]\[S-])C(C)N1CN1  141
C/C(NS)=C(\C)N1CN1  170

---

CC/C=N\SC(C)C(C)=S  0
CC/C=N\S/C(C)=C(/C)S  6
C=C(S)C(C)S/N=C\CC  14
C=C1SN(CCC)SC1C  17

---

CC1NCCC[SiH2]1  0
C[C@@H]1C[SiH2][C@@H](C)N1  3
C=CC[SiH2]C(C)N  58
C=NC(C)[SiH2]CC  58
C=CNCCC[SiH3]  83
CC1[NH2+]CCC[SiH-]1  198

---

CC(=N)SC[C@@H](C)[C@@H](O)F  0
CN[C@H]1O[C@@H](F)[C@H](C)CS1  49
C[C@@H]1CS[C@@H](C)NO[C@H]1F  174
C/C=N/O[C@@H](F)[C@H](C)CS  176
C/C=N\O[C@@H](F)[C@H](C)CS  179
C=C(C)[C@H](F)ON[C@H](C)S  231
C=CNO[C@@H](F)[C@H](C)CS  239

---

CC(=O)CCNC=O  0
CC(=O)NCCC=O  7
CC1(OC=O)CCN1  97
C[C@@]12CCN1[C@@H](O)O2  187

---

C[C@@H]1NCO[C@H]1N  0
C=N[C@@H](C)[C@H](N)O  32
CC(C=N)NCO  39

---

SC1=NC=CC(Cl)C1  0
S=C1CC(Cl)CC=N1  7
C=C(Cl)CCN=C=S  15
SC1=CC(Cl)CC=N1  18
S=C1C[C@@H](Cl)[C@H]2CN12  88
Cl[C@@H]1CCN=C2S[C@H]21  108
Cl[C@@H]1CC2=N[C@H](C1)S2  209

---

CCC1=C(S)CC(C)(C)C1F  0
C#C[C@@](S)(CC)[C@H](F)C(C)C  172
CC[C@@]1([C@H](F)C(C)C)C=C1S  208
CC[C@H](C1=CS1)[C@H](F)C(C)C  209
CC(C)C(F)C12CCC[C-]1[SH+]2  271